Calculated reactions and barriers (gas phase, no zero-point energy; reactants and products apart; machine-learned potential, ±0.03 eV)

C1=[N:3]SC[CH2:4]1.COC1O[CH:2]=[CH:1]1 → CO[C@H]1O[CH2:2][C@@H:1]1[N:3]1C=[CH:4]CS1 (addition): broken C4–H5; formed C1–N3, C2–H5; ΔE = -0.67 eV; Ea = 2.00 eV


C/C(=C/[PH:1]C)[CH2:2][SH:3] → CC(/C=[P:1]/C)=[CH2:2].[SH2:3] (loss of hydrogen sulfide): broken P1–H4, C2–S3; formed S3–H4; ΔE = +0.68 eV; Ea = 1.93 eV

CP/[CH:1]=[C:2](/C)C[SH:3] → CP[CH2:1][C:2]1(C)C[S:3]1 (rearrangement): broken S3–H4; formed C1–H4, C2–S3; ΔE = -0.15 eV; Ea = 2.20 eV

C/C(=C/[PH:2][CH3:1])[CH2:3]S → C/C(C=[PH:2])=[CH:3]\S.[CH4:1] (loss of methane): broken C1–P2, C3–H4; formed C1–H4; ΔE = +0.72 eV; Ea = 3.09 eV

C/C(=C/[PH:2][CH3:1])[CH2:3]S → C/C(C=[PH:2])=[CH:3]/S.[CH4:1] (loss of methane): broken C1–P2, C3–H4; formed C1–H4; ΔE = +0.76 eV; Ea = 3.22 eV


CC(/C(O[C:2]#[C:3]Br)=C(/S)Cl)[OH:1] → CC1/C(=C(/S)Cl)O/[C:2](=[CH:3]\Br)[O:1]1 (rearrangement): broken O1–H4; formed O1–C2, C3–H4; ΔE = -2.22 eV; Ea = 1.80 eV

C[CH:1](O)/[C:2](=C(/S)Cl)[O:3]C#[C:4]Br → Br[CH:4]=C=[O:3].C[C:1](O)=[C:2]=C(S)Cl (fragmentation): broken C1–H5, C2–O3; formed C4–H5; ΔE = -0.49 eV; Ea = 1.97 eV

CC(O)/C(OC#CBr)=[C:1](/[SH:2])[Cl:3] → CC(O)C(OC#CBr)=[C:1]=[S:2].[ClH:3] (loss of hydrogen chloride): broken C1–Cl3, S2–H4; formed Cl3–H4; ΔE = +0.88 eV; Ea = 2.38 eV

C[CH:1](/C(OC#CBr)=C(\Cl)[SH:3])[OH:2] → C/[CH:1]=C(/OC#CBr)C(Cl)=[S:3].[OH2:2] (loss of water): broken C1–O2, S3–H4; formed O2–H4; ΔE = +0.27 eV; Ea = 2.55 eV

CC(/C(OC#[C:2]Br)=C(/S)Cl)[OH:1] → C[C@H]1/C(=C(/S)Cl)O[C][C@@H:2](Br)[O:1]1 (rearrangement): broken O1–H3; formed O1–C2, C2–H3; ΔE = +0.12 eV; Ea = 2.80 eV


C/[C:2](F)=N/C#[CH:1].NC1[CH:3]=[C:4]1C=O → C[C@:2]1(F)N=C=[CH:1][C@H:3]2[C@H](N)[C@@:4]12C=O ([4+2] cycloaddition): formed C1–C3, C2–C4; ΔE = -2.15 eV; Ea = 0.44 eV

C/[C:2](F)=N/C#[CH:1].NC1[CH:3]=[C:4]1C=O → C[C@:2]1(F)N=C=[CH:1][C@:4]2(C=O)[C@@H](N)[C@H:3]12 ([4+2] cycloaddition): formed C1–C4, C2–C3; ΔE = -2.21 eV; Ea = 0.62 eV

C/C(F)=N/C#[CH:1].O=CC1=CC1[NH2:2] → C/C(F)=N/[C-]=[CH:1]\[NH2+:2]C1C=C1C=O (addition): formed C1–N2; ΔE = +0.92 eV; Ea = 1.06 eV


C[C@@H:1]1[C@@H](CBr)[S:2]1.C[N:3](C)/C=N/S → C[C@H:1]([C@@H](CBr)[S-:2])[N+:3](C)(C)/C=N/S (two become one): broken C1–S2; formed C1–N3; ΔE = +0.93 eV; Ea = 1.89 eV


CO[C:1]1([OH:2])COCC[S:3]1 → CO[C:1](COCC[SH:3])=[O:2] (rearrangement): broken C1–S3, O2–H4; formed S3–H4; ΔE = -0.25 eV; Ea = 1.62 eV

C[O:1][C:2]1([OH:3])COCCS1 → C1CS[C:2](=[O:3])CO1.C[OH:1] (loss of methanol): broken O1–C2, O3–H4; formed O1–H4; ΔE = +0.29 eV; Ea = 1.95 eV

CO[C:1]1(O)[CH2:2]OCC[S:3]1 → CO/[C:1](O)=[CH:2]/OCC[SH:3] (rearrangement): broken C1–S3, C2–H4; formed S3–H4; ΔE = +0.83 eV; Ea = 2.30 eV

C[O:1][C:2]1(O)COC[CH2:3][S:4]1 → C[O:1][CH2:3]COC[C:2](O)=[S:4] (rearrangement): broken O1–C2, C3–S4; formed O1–C3; ΔE = +0.52 eV; Ea = 3.56 eV

COC1(O)C[O:1][CH2:2][CH2:3]S1 → COC(O)(C[OH:1])S[CH:3]=[CH2:2] (rearrangement): broken O1–C2, C3–H4; formed O1–H4; ΔE = +0.35 eV; Ea = 3.57 eV